Computed reactions, easiest found (electronic energies, gas phase; reactants and products apart; closed-shell steps only; from a machine-learned potential)

reaction, barrier, reaction energy (eV)
N#CC(O)(CN)CC1CCC1 -> C=C.C=CCC(O)(C#N)CN | 3.07 ± 0.09 | 0.97 ± 0.03
N#CC(O)(CN)CC1CCC1 -> CC1CCC1.N#CC(=O)CN | 4.07 ± 0.03 | 0.87 ± 0.03
N#CC(O)(CN)CC1CCC1 -> CN.N#CC(=O)CC1CCC1 | 4.38 ± 0.04 | 0.92 ± 0.03
C/C=C1\C[C@H](C)[C@H]1Cl -> C=CC1=CC(C)C1.Cl | 2.44 ± 0.02 | 0.88 ± 0.02
C=C(C)CCC([SiH3])N=O -> C=C(C)CC/C=N\O[SiH3] | 1.28 ± 0.03 | -1.55 ± 0.03
C=C(C)CCC([SiH3])N=O -> CC1CCC([SiH3])=NOC1 | 1.83 ± 0.03 | -0.86 ± 0.03
C=C(C)CCC([SiH3])N=O -> CC1=CCC([SiH3])N(O)C1 | 1.87 ± 0.03 | -0.82 ± 0.03
C=C(C)CCC([SiH3])N=O -> C=C(C)CC/C([SiH3])=N/O | 2.29 ± 0.03 | -0.74 ± 0.03
CC(=O)O.COC(=O)/C=C/C(C)=O -> COC(=O)/C=C/C(C)(O)OC(C)=O | 0.45 ± 0.02 | -0.34 ± 0.02
CC(=O)O.COC(=O)/C=C/C(C)=O -> COC(=O)C(CC(C)=O)OC(C)=O | 1.54 ± 0.02 | -0.57 ± 0.02
CC(=O)O.COC(=O)/C=C/C(C)=O -> C=C(O)OC(CC(C)=O)C(=O)OC | 2.12 ± 0.02 | 0.63 ± 0.02